Hydrogen transfer between molecules: 9 computed examples (gas phase, electronic energies; relative to the pair in contact; products in contact)

reaction energy, barrier in kJ/mol
COc1ccc(CC#N)cc1.[OH-] → O.[CH2-]Oc1ccc(CC#N)cc1: +64 ± 4, 67 ± 4
N#CCOc1ccccc1.[CH2-]C#N → CC#N.N#C[CH-]Oc1ccccc1: -9 ± 4, 37 ± 4
N#CCOC(F)(F)F.[C-]#N → C#N.N#C[CH-]OC(F)(F)F: +41 ± 3, 45 ± 3
CS(=O)CC#N.C[S-] → CS.CS(=O)[CH-]C#N: -17 ± 2, 25 ± 2
CC#CCC#N.[CH2-]C#N → CC#C[CH-]C#N.CC#N: -72 ± 3, 15 ± 3
C[S-].N#CCc1ccccc1 → CS.N#C[CH-]c1ccccc1: +33 ± 3, 46 ± 3
N#CCS.O=[N+]=O → N#CC=[SH+].O=NO: +23 ± 2, 200 ± 9
CS(=O)(=O)CC#N.[C-]#N → C#N.C=S(=O)([O-])CC#N: +66 ± 3, 74 ± 3
CC#[O+].N#CCc1cccs1 → C=C=O.N#CCC1=[S+]CC=C1: +102 ± 3, 128 ± 3